Calculated barriers for different R in [R]CN=C=S with methanethiolate (substitution at carbon) (gas phase, electronic energies; relative to the pair in contact; products in contact; lowest routes found; machine-learned potential, ±0.03 eV)

R = methoxymethyl: COCCN=C=S.C[S-] → COCCSC.N#C[S-]

barrier, reaction energy (eV)
R = methoxymethyl, 0.85, -1.24
R = amino, 0.72, -1.35
R = methylsulfinyl, 1.04, -1.39
R = 2-hydroxyethyl, 0.71, -1.66
R = fluoromethyl, 0.84, -1.30
R = H, 0.60, -1.24
R = chloromethyl, 0.84, -1.21
R = chloro, 0.84, -1.46
R = 2-oxopropyl, 0.77, -1.22
R = acetoxy, 0.46, -1.67
R = acetamido, 1.17, -1.22